Isomers by computed energy, kcal/mol (gas phase, electronic energies; best shapes found; machine-learned potential, ±0.6 kcal/mol)

| isomer | energy |
|---|---|
| C/C=N/C(C)(C)C(C#N)CO | 0.0 |
| CCN1OCC(C#N)C1(C)C | 29.3 |
| C=C(C#N)C(C)(C)N(O)CC | 39.4 |
| C=C(C)N(CC)OCC=C=N | 71.4 |

| isomer | energy |
|---|---|
| C=C(N)C(=O)ONCP | 0.0 |
| C=C(N)C1ONCPO1 | 1.6 |
| C[C@@]1(N)[C@@H]2OPCN1O2 | 2.9 |
| C/C(N)=C\ONCP=O | 3.6 |
| C=NOC(OP)C(=C)N | 12.9 |
| C=C(N)C1O[NH2+]C[P-]O1 | 44.3 |

| isomer | energy |
|---|---|
| O=C1CCCC(=O)N1 | 0.0 |
| O=C1CCCC(O)=N1 | 17.1 |
| CCCC(=O)N=C=O | 19.2 |
| N=C1CCCC(=O)O1 | 21.2 |
| O=C1CCC=C(O)N1 | 21.3 |
| NC(=O)CCC=C=O | 33.4 |
| N=C(O)CCC=C=O | 45.4 |

| isomer | energy |
|---|---|
| OC(=S)C1=CC(O)OC1 | 0.0 |
| O=C1C=CC(O)OCS1 | 8.3 |
| O=CS/C(O)=C/C=C/O | 12.5 |
| C=C=C(O)SCOC=O | 32.6 |
| C#CC(O)SCOC=O | 34.6 |
| O=CC=C=C(O)SCO | 37.8 |
| OC1=C=CC(O)OCS1 | 42.1 |
| OC#CCC(O)OC=S | 43.2 |
| O=C=C=CC(O)OCS | 43.6 |